Calculated relative energies of isomers, kcal/mol (gas phase, no zero-point energy; best shapes found; from a machine-learned potential, ±0.6 kcal/mol)

isomer,energy
CC(C(=O)O)N(C)S,0
CC1N(C)SC1(O)O,22
CC(=C(O)O)N(C)S,24

isomer,energy
N=C1C/C(=N\O)C1=N,0
C=C(N)C(=N)C#[N+][O-],1
N=C1[C@]2(N)C[C@]12N=O,38

isomer,energy
CC(O)C(=C=O)CN,0
C/C(O)=C(/[C]O)CN,32
CC1(O)C(O)=C1CN,36

isomer,energy
C=C1OC=N/C1=N/O,0
C=C1OC=N/C1=[NH+]/[O-],6
C1=NC2=NOCC2O1,9
C=C1OC=NC1N=O,23
C=C/C(N=O)=N\C=O,31
C=C1OC=[NH+]/C1=N/[O-],35
C#CO/C=N\C=N\O,59

isomer,energy
C=C1CCN=C(CC)C1(O)O,0
CCC1=NCC[C@]2(C)O[C@]12O,6
CC[C@]12N=CC[C@@]1(C)C2(O)O,8

isomer,energy
CC(=O)C(C)(N)NN,0
C=C(O)C(C)(N)NN,12
C[C@]1(N)NN[C@]1(C)O,12
CC(=O)C(C)([NH3+])[N-]N,47